[R]C=CC with hydroxide (addition): computed barriers against R (electronic energies, gas phase; relative to the pair in contact; lowest routes found; machine-learned potential)

R = difluoromethyl: C/C=C/C(F)F.[OH-] → CC(O)[CH-]C(F)F

R,barrier / kJ/mol,reaction energy / kJ/mol
4-pyridyl,46 ± 3,-53 ± 3
H,50 ± 1,34 ± 1
difluoromethyl,56 ± 2,-2 ± 2
isopropyl,72 ± 1,36 ± 1
allyl,75 ± 1,46 ± 1